[R]c1ccccn1 with borane (addition): computed barriers for 5 substituents R (gas phase, electronic energies; relative to separate molecules; lowest routes found; ±0.7 kcal/mol)

R = hydroxy: B.Oc1ccccn1 → BC1C=CCN=C1O

| R | barrier (kcal/mol) | reaction energy (kcal/mol) |
|---|---|---|
| hydroxy | 26.2 | -6.4 |
| 4-fluorophenyl | 26.6 | -4.1 |
| aminomethyl | 26.6 | -3.9 |
| 2-thienyl | 26.7 | -4.2 |
| oxiranyl | 27.7 | -4.2 |